Easiest reactions found, calculated (electronic energies, gas phase; products apart; from a machine-learned potential, ±2 kJ/mol)

C/C=N/SN(C)C

| product | barrier (kJ/mol) | reaction energy (kJ/mol) | kind |
|---|---|---|---|
| C=NC.CCN=S | 192 | 146 |  |
| CC#N.CN(C)S | 196 | 14 |  |
| C=CNSN(C)C | 276 | 16 | [1,3] hydrogen shift |